Loss of ketene, calculated (gas phase, electronic energies; products apart; closed-shell steps only; ±0.7 kcal/mol)

(reaction energy, barrier; kcal/mol)
CC(=O)C(=N)C(S)C(C)=O | C=C=O.CC(=O)C(S)C=N | +33 | 87
C=CC(C)(S)C(=C)O | C/C=C(\C)S.C=C=O | +13 | 46
CCC(C)(CCN)C(C)=O | C=C=O.CCC(C)CCN | +30 | 91
C=C(O)N(C#CF)C(O)O | C=C=O.OC(O)N=C=CF | -9 | 30
C=C(O)[C@H](C)S[C@@](C)(S)CF | C=C=O.CCSC(C)(S)CF | +19 | 96
C#CC(NC(=C)O)OC | C#CC(N)OC.C=C=O | +13 | 40